Easiest reactions found, calculated (electronic energies, gas phase; reactants and products apart; machine-learned potential, ±3 kJ/mol)

{"reactant": "C=CCN=C=C(F)N=C", "reactions_kj_mol": [{"product": "C=CCC(F)(C#N)N=C", "reaction_energy": -145, "barrier": 75, "type": "[3,3] sigmatropic shift"}, {"product": "C#C.C=N/C=C(/F)N=C", "reaction_energy": 105, "barrier": 255, "type": "loss of acetylene"}]}

---

{"reactant": "C=[N+](C)[O-].CP(C)CBr", "reactions_kj_mol": [{"product": "C=NC.CP(C)(=O)CBr", "reaction_energy": -270, "barrier": 156, "type": "substitution at oxygen"}]}